Computed reactions and their energies (gas phase, electronic energies; reactants and products apart; closed-shell steps only; ±3 kJ/mol)

reaction, reaction energy (kJ/mol)
CC(=O)C1C=C1.C[SiH2]C(F)=S>>C[SiH2][C@H](F)S[C@H]1C=C1C(C)=O  -64
CC1=COC(=N)C1(C)N>>C/C(=C/O)C(C)(N)C#N  10
CC1=COC(=N)C1(C)N>>C[C@]12COC(=N)[C@@]1(C)N2  39
CC1=COC(=N)C1(C)N>>C[C@H](C=O)[C@](C)(N)C#N  -6
CC1=COC(=N)C1(C)N>>C/C=C/OC(=N)C(C)=N  71
O=C1[C@H](C(F)=S)[C@H]1S>>O/C(C=S)=C/C(F)=S  -107
O=C1[C@H](C(F)=S)[C@H]1S>>O=C(C=S)/C=C(\F)S  -61
C/N=C/C(C)OC>>C/C=C/NC.C=O  66
C/N=C/C(C)OC>>CN/C=C(\C)OC  18
C/N=C/C(C)OC>>CC=C=NC.CO  103
C/N=C/C(C)OC>>C.C/N=C/C(C)=O  -23
C/N=C/C(C)OC>>C=N/C=C/C.CO  71
C/N=C/C(C)OC>>CN[C@H]1CO[C@@H]1C  25
CC1OCO1.O=C=NC#CO>>C[C@@H]1O[C@H](C(O)=C=NC=O)O1  -116
COC1CC/C1=C(/O)Br>>CO.O=C(Br)C1=CCC1  7
COC1CC/C1=C(/O)Br>>Br.COC1CCC1=C=O  60
COC1CC/C1=C(/O)Br>>C=O.OC(Br)C1=CCC1  61
COC1CC/C1=C(/O)Br>>CO[C@H]1CC[C@H]1C(=O)Br  -74
N=C1C=CC1Br.N=C1CC(Cl)C1>>N=C1C[C@H](NC2=C[C@@H](Cl)C2)[C@H]1Br  -87
C[C@H]1[C@H]2C[C@@]12P>>C/C=C\CC#[PH2]  139
C[C@H]1[C@H]2C[C@@]12P>>C=C(P)/C=C/C  -119